Calculated start, saddle point and product (gas phase, no zero-point energy; ±0.5 kcal/mol)

COC(C)(O)Cc1ccccc1 → CC(=O)Cc1ccccc1.CO (loss of methanol)

26
reactant, positions in Å
C -1.16 0.72 0.98
O -2.52 1.04 1.22
O -0.39 1.90 0.89
C -0.78 2.83 -0.11
C -0.58 -0.05 2.14
C -1.18 -0.09 -0.32
C 0.12 -0.74 -0.68
C 0.20 -2.13 -0.77
C 1.40 -2.76 -1.10
C 2.54 -2.01 -1.34
C 2.47 -0.62 -1.26
C 1.28 0.01 -0.93
H -2.56 1.50 2.06
H -1.86 2.98 -0.10
H -0.28 3.76 0.13
H -0.47 2.50 -1.10
H -1.13 -0.97 2.29
H 0.47 -0.28 1.96
H -0.65 0.56 3.04
H -1.95 -0.85 -0.19
H -1.53 0.57 -1.12
H -0.69 -2.72 -0.58
H 1.43 -3.84 -1.16
H 3.47 -2.50 -1.59
H 3.36 -0.03 -1.44
H 1.25 1.08 -0.85

26
transition state, 46.1 kcal/mol above the reactant
C -1.28 0.49 1.13
O -2.45 0.92 1.55
O -0.68 2.15 1.16
C -0.82 2.94 -0.02
C -0.37 -0.13 2.15
C -1.24 -0.08 -0.28
C 0.03 -0.77 -0.69
C 0.07 -2.15 -0.80
C 1.25 -2.81 -1.16
C 2.40 -2.08 -1.42
C 2.37 -0.69 -1.31
C 1.20 -0.05 -0.95
H -1.77 1.98 1.61
H -1.80 2.80 -0.47
H -0.71 3.98 0.26
H -0.04 2.68 -0.74
H -0.73 -1.15 2.32
H 0.66 -0.18 1.82
H -0.45 0.42 3.08
H -2.06 -0.80 -0.28
H -1.53 0.70 -0.98
H -0.82 -2.73 -0.61
H 1.26 -3.89 -1.24
H 3.31 -2.59 -1.69
H 3.27 -0.12 -1.50
H 1.20 1.03 -0.85

26
product, 3.0 kcal/mol relative to the reactant
C -1.37 0.02 1.20
O -1.41 1.20 1.49
O -0.30 2.84 -0.53
C -1.03 3.98 -0.95
C -1.51 -1.06 2.24
C -1.16 -0.44 -0.23
C 0.24 -0.98 -0.41
C 0.48 -2.36 -0.39
C 1.78 -2.85 -0.52
C 2.84 -1.97 -0.67
C 2.61 -0.60 -0.70
C 1.32 -0.11 -0.57
H -0.76 2.43 0.21
H -2.06 3.72 -1.23
H -1.07 4.74 -0.17
H -0.53 4.39 -1.82
H -2.45 -1.59 2.08
H -0.70 -1.78 2.13
H -1.49 -0.62 3.23
H -1.88 -1.22 -0.47
H -1.32 0.41 -0.89
H -0.35 -3.04 -0.28
H 1.95 -3.92 -0.50
H 3.85 -2.36 -0.78
H 3.43 0.08 -0.82
H 1.13 0.96 -0.60

Bond lengths, start to saddle to product (Å; atoms in order): C1-O3 1.41, 1.77, 3.48; O2-H13 0.96, 1.27, 1.90; O3-H13 2.49, 1.20, 0.97


C=CCCC(O)OC → C=CCCC=O.CO (loss of methanol)

20
reactant, positions in Å
C -0.85 0.65 -0.92
O -1.05 1.87 -1.60
O -0.17 -0.28 -1.71
C -0.92 -0.69 -2.84
C -0.05 0.84 0.36
C 0.05 -0.44 1.19
C 0.78 -0.21 2.47
C 1.90 -0.84 2.82
H -1.86 0.29 -0.70
H -0.18 2.28 -1.71
H -1.15 0.16 -3.49
H -1.85 -1.17 -2.53
H -0.31 -1.41 -3.38
H -0.53 1.63 0.94
H 0.95 1.18 0.09
H 0.55 -1.21 0.61
H -0.96 -0.80 1.40
H 0.36 0.53 3.14
H 2.39 -0.63 3.76
H 2.35 -1.59 2.18

20
transition state, 45.9 kcal/mol above the reactant
C -0.72 1.16 -0.89
O -0.52 2.21 -1.65
O 0.12 0.15 -1.92
C -0.68 -0.77 -2.66
C -0.03 1.07 0.44
C -0.12 -0.31 1.09
C 0.46 -0.33 2.46
C 1.51 -1.07 2.82
H -1.72 0.70 -0.89
H 0.08 1.23 -2.31
H -1.58 -0.27 -3.02
H -0.96 -1.60 -2.01
H -0.10 -1.13 -3.50
H -0.50 1.82 1.08
H 1.01 1.37 0.31
H 0.39 -1.04 0.46
H -1.17 -0.61 1.14
H -0.00 0.32 3.19
H 1.91 -1.04 3.83
H 2.01 -1.72 2.12

20
product, 9.1 kcal/mol relative to the reactant
C -1.22 1.82 -0.64
O -0.84 1.79 -1.78
O 1.24 -0.19 -1.76
C 0.86 -1.23 -2.65
C -0.39 1.45 0.55
C -0.83 0.07 1.07
C -0.15 -0.28 2.35
C 0.68 -1.31 2.50
H -2.27 2.11 -0.42
H 0.68 0.57 -1.95
H -0.20 -1.46 -2.57
H 1.43 -2.11 -2.38
H 1.09 -0.98 -3.69
H -0.55 2.20 1.33
H 0.66 1.43 0.28
H -0.60 -0.68 0.31
H -1.92 0.07 1.21
H -0.35 0.37 3.20
H 1.15 -1.51 3.45
H 0.91 -1.96 1.67

Bond lengths, start to saddle to product (Å; atoms in order): C1-O3 1.40, 1.67, 3.38; O2-H10 0.96, 1.33, 1.96; O3-H10 2.56, 1.16, 0.96


C=C1SCSC1OC → C=O.CC1=CSCS1 (loss of formaldehyde)

16
reactant, positions in Å
C -0.36 0.13 2.05
C 0.01 0.56 0.84
S 1.40 1.59 0.56
C 0.99 2.00 -1.17
S -0.76 1.67 -1.45
C -0.72 0.19 -0.43
O -0.06 -0.83 -1.15
C -0.12 -2.09 -0.50
H -1.22 -0.52 2.15
H 0.18 0.41 2.94
H 1.61 1.41 -1.84
H 1.17 3.06 -1.32
H -1.75 -0.10 -0.20
H -1.17 -2.37 -0.32
H 0.41 -2.08 0.45
H 0.33 -2.80 -1.18

16
transition state, 46.6 kcal/mol above the reactant
C -0.20 -0.39 1.70
C -0.18 0.66 0.79
S 1.24 1.67 0.54
C 0.91 1.94 -1.22
S -0.88 1.88 -1.48
C -1.09 0.67 -0.26
O -0.39 -0.94 -1.18
C 0.03 -1.92 -0.42
H -1.17 -0.78 2.00
H 0.58 -0.47 2.44
H 1.37 1.15 -1.81
H 1.29 2.92 -1.51
H -2.08 0.26 -0.15
H -0.66 -2.75 -0.26
H 0.10 -1.44 0.78
H 1.08 -2.21 -0.54

16
product, 2.6 kcal/mol relative to the reactant
C -0.61 -0.51 2.00
C -0.59 0.39 0.81
S 0.96 1.07 0.31
C 0.36 1.62 -1.31
S -1.42 1.97 -1.16
C -1.66 0.81 0.12
O 1.26 -1.34 -2.37
C 1.50 -1.69 -1.24
H -1.63 -0.79 2.25
H -0.17 -0.01 2.87
H 0.52 0.84 -2.05
H 0.88 2.53 -1.58
H -2.67 0.51 0.35
H 0.70 -2.02 -0.56
H -0.03 -1.42 1.83
H 2.53 -1.72 -0.85

Bond lengths, start to saddle to product (Å; atoms in order): C6-O7 1.41, 1.99, 4.40; C8-H15 1.09, 1.30, 3.44; C1-H15 2.84, 1.43, 1.09